Computed reactions and their energies (electronic energies, gas phase; reactants and products apart; closed-shell steps only)

C[Si](C)(C)[CH:2]=[CH2:1].c1c[cH:4]o[cH:3]1 → C[Si](C)(C)[C@@H:2]1[CH2:1][C@H:4]2C=C[C@@H:3]1O2 ([4+2] cycloaddition): formed C1–C4, C2–C3; energy change -12.3 ± 0.8 kcal/mol

C[Si](C)(C)C=[CH2:1].c1c[cH:3]o[cH:2]1 → C[Si](C)(C)/C=[CH:1]/[CH:3]1C=C[CH2:2]O1 (addition): broken C1–H4; formed C1–C3, H4–C2; energy change -4.9 ± 0.8 kcal/mol

C=[CH:1][Si](C)(C)C.c1c[cH:3]o[cH:2]1 → C=[C:1]([Si](C)(C)C)[CH:3]1C=C[CH2:2]O1 (addition): broken C1–H4; formed C1–C3, H4–C2; energy change -5.5 ± 0.8 kcal/mol

FC/[CH:1]=C/[CH2:2][O:3][CH3:4] → FC[CH2:1]C=[CH2:2].[O:3]=[CH2:4] (loss of formaldehyde): broken C2–O3, C4–H5; formed C1–H5; energy change +8.7 ± 0.5 kcal/mol

C[O:3][CH2:2]/C=[CH:1]/CF → C[O:3][CH:1](C=[CH2:2])CF ([1,3] shift of a group): broken C2–O3; formed C1–O3; energy change -0.8 ± 0.5 kcal/mol

CO[CH2:3]/C=C/[CH2:1][F:2] → CO/[CH:3]=C/C=[CH2:1].[FH:2] (loss of hydrogen fluoride): broken C1–F2, C3–H4; formed F2–H4; energy change +3.2 ± 0.5 kcal/mol

COC/C=[CH:1]/[CH2:2][F:3] → COCC=[C:1]=[CH2:2].[FH:3] (loss of hydrogen fluoride): broken C1–H4, C2–F3; formed F3–H4; energy change +22.5 ± 0.5 kcal/mol

C[O:3][CH2:2]/C=C/[CH2:1]F → C[OH:3].F/[CH:1]=C\C=[CH2:2] (loss of methanol): broken C1–H4, C2–O3; formed O3–H4; energy change +11.6 ± 0.5 kcal/mol

C=C/C=C/[NH:1][N+](=O)[O-:2] → C=C/C=C/[N:1]=[N+](\[O-])[OH:2] ([1,3] hydrogen shift): broken N1–H3; formed O2–H3; energy change +5.0 ± 0.6 kcal/mol

C=C/[CH:1]=C/[NH:2][N+:3](=O)[O-:4] → C=C[CH:1](C=[NH:2])[O:4][N:3]=O ([2,3] sigmatropic shift): broken N2–N3; formed C1–O4; energy change -7.0 ± 0.6 kcal/mol

C=C/C=[CH:1]/[NH:2][N+:3]([O-])=[O:4] → C=CC=[C:1]=[NH:2].O=[N:3][OH:4] (fragmentation): broken C1–H5, N2–N3; formed O4–H5; energy change +8.4 ± 0.6 kcal/mol

CSCC(C[NH2:1])c1ccc(N)[cH:3][cH:2]1 → CSC[C@@H]1C[NH:1][C@@H:2]2C1=CC=C(N)[CH2:3]2 (rearrangement): broken N1–H4; formed N1–C2, C3–H4; energy change +20.8 ± 0.9 kcal/mol

CCOC(C=[O:1])=C(O)[OH:2] → CCO/C(=C/[OH:1])C(O)=[O:2] ([1,5] hydrogen shift): broken O2–H3; formed O1–H3; energy change -8.5 ± 0.4 kcal/mol

O=CC([O:3][CH2:2][CH3:1])=[C:4](O)O → O=CC(=[O:3])[CH:4](O)O.[CH2:1]=[CH2:2] (loss of ethylene): broken C1–H5, C2–O3; formed C4–H5; energy change +29.1 ± 0.4 kcal/mol

COC(N)N[BH2:1].Sn1s[nH]onc1[O:3][CH3:2] → COC(N)N[BH:1][O:3]c1no[nH]sn1S.[CH4:2] (exchange): broken B1–H4, C2–O3; formed B1–O3, H4–C2; energy change -45.0 ± 1.1 kcal/mol

N[OH:3].c1ccc(O[CH:1]=[CH2:2])cc1 → N[O:3][CH:1](Oc1ccccc1)[CH3:2] (addition): broken O3–H4; formed C1–O3, C2–H4; energy change -23.9 ± 0.8 kcal/mol

C=COc1ccc[cH:1][cH:2]1.O[NH2:3] → C=COC1=CC=C[CH2:1][CH:2]1[NH:3]O (addition): broken N3–H4; formed C1–H4, C2–N3; energy change +11.7 ± 0.8 kcal/mol

Br/[CH:3]=[C:4]1\CCN1.C1NO/[C:2]1=N/[CH3:1] → Br[CH2:3][C@@:4]1([C@:2]2(N=[CH2:1])CNO2)CCN1 (addition): broken C1–H5; formed C2–C4, H5–C3; energy change -17.7 ± 0.8 kcal/mol

CC[C:1]1(C(=O)C#N)[CH2:2][CH2:3][O:4]1 → CC[C:1](C(=O)C#N)=[CH2:2].[CH2:3]=[O:4] (retro-[2+2] cycloaddition): broken C1–O4, C2–C3; energy change +9.0 ± 0.7 kcal/mol

CC[C:1]1([C:2](C#N)=[O:3])C[CH2:4][O:5]1 → CC[C@@:1]1(C[CH:4]=[O:5])[C@@H:2](C#N)[O:3]1 (rearrangement): broken C1–O5, C4–H6; formed C1–O3, C2–H6; energy change +0.3 ± 0.7 kcal/mol

CC[OH:3].c1ccc(O[CH:1]=[CH2:2])cc1 → CC[O:3][CH:1](Oc1ccccc1)[CH3:2] (addition): broken O3–H4; formed C1–O3, C2–H4; energy change -24.7 ± 0.5 kcal/mol

CC[OH:3].c1ccc(O[CH:1]=[CH2:2])cc1 → CC[O:3][CH2:2][CH2:1]Oc1ccccc1 (addition): broken O3–H4; formed C1–H4, C2–O3; energy change -13.8 ± 0.5 kcal/mol

C=CO[c:1]1cccc[cH:2]1.CC[OH:3] → C=CO[C:1]1([O:3]CC)C=CC=C[CH2:2]1 (addition): broken O3–H4; formed C1–O3, C2–H4; energy change +11.8 ± 0.5 kcal/mol

C=CO[c:1]1cccc[cH:2]1.CC[OH:3] → C=CO[C@H:1]1C=CC=C[C@@H:2]1[O:3]CC (addition): broken O3–H4; formed C1–H4, C2–O3; energy change +20.2 ± 0.5 kcal/mol

O=C/[CH:1]=C/C=[N+]=[N-:2] → O=C[CH:1]1C=CN=[N:2]1 (ring closure (ring of 5)): formed C1–N2; energy change -2.9 ± 0.5 kcal/mol

COC[CH:1]=[CH2:2].OP(O)(=[O:3])[OH:4] → COC[CH2:1][CH2:2][O:3]P(O)(O)=[O:4] (addition): broken O4–H5; formed C1–H5, C2–O3; energy change -16.3 ± 0.7 kcal/mol

C=CC[O:1][CH3:2].O[P:3](O)(O)=[O:4] → C=CC[O:1][P:3](O)(O)(O)[O:4][CH3:2] (two become one): broken O1–C2; formed O1–P3, C2–O4; energy change +3.1 ± 0.7 kcal/mol

CO[CH2:2]C=[CH2:1].O[P:3](O)(O)=[O:4] → CO/[CH:2]=C\[CH2:1][O:4][PH:3](O)(O)O (addition): broken C2–H5; formed C1–O4, H5–P3; energy change +31.0 ± 0.7 kcal/mol

CO[CH2:2]C=[CH2:1].O[P:3](O)(O)=[O:4] → CO/[CH:2]=C/[CH2:1][O:4][PH:3](O)(O)O (addition): broken C2–H5; formed C1–O4, H5–P3; energy change +34.0 ± 0.7 kcal/mol